Calculated relative energies of isomers, kcal/mol (gas phase, electronic energies; best shapes found; machine-learned potential, ±0.6 kcal/mol)

CNC(=O)CCC(C)(C)C < CNC1CCC(C)(C)CO1 < CCC(C)(C)CO/C=N/C < CNCC(C)(C)CCC=O < CCC(C)(C)CO/C=N\C
0, 19, 25, 26, 30

CS[C@H]1CC[C@H](C)C1 < CS[C@H]1C[C@@H](C)[C@@H]1C < C=CC(C)CCSC
0, 16, 17

C=N/C=C(/C)C(C)N < CC1=CN(C)NC1C < C/N=C\[C@]1(C)N[C@H]1C < C[C@H]1NN(C)[C][C@H]1C < CC1=CN(C)[NH2+][C-]1C
0, 10, 13, 35, 64

N#CO/C=N/C(=N)N < C=NC1(N=C=O)NN1 < N#COCN=C1NN1 < N#COC/N=C1\[N-][NH2+]1
0, 25, 56, 64

NCCO/C(F)=N\Cl < NCCN(F)C(=O)Cl < FNC1(Cl)NCCO1 < CC(N)O/C(Cl)=N\F < NCCO/C(Cl)=N\F
0, 8, 15, 17, 25

C=CP[C@H](C)[Si@@H](F)SS < F[C@H]1CP[C@H]([SiH2]SS)C1 < C[C@H]1[SiH2]SS[C@H](F)CP1 < CC([SiH2]SS)P/C=C\F
0, 30, 34, 52

C[C@H]1CCC(=O)O[Si@H]1CO < C[C@H]1CC[C@@]2(O)OC[Si@@H]1O2 < C[C@H]1C[C@H]2OC[Si@@H]1O[C@H]2O ≈ C[C@H]1CC=C(O)O[Si@H]1CO < C[C@@H](CC=C=O)[Si@@H](O)CO ≈ C[C@@H](CCC(=O)O)[Si@@H]1CO1 < CC(/C=C\C(=O)O)[SiH2]CO < C=C[C@H](O)O[Si@H](C=C)CO
0, 8, 20, 20, 30, 30, 43, 45

C1CC2=C(CS1)ONC2 < CC1=C(/C=C/S)CNO1 ≈ CC1=C(/C=C\S)CNO1 < C=C1ONC[C@H]1[C@H]1CS1 < C=C1ONC/C1=C/CS
0, 12, 12, 16, 19

C/C(=C/N)CC(C)O < C[C@@H](C=N)C[C@H](C)O ≈ C[C@H](O)C[C@H](C)C=N
0, 1, 1

CC1=CC(Br)C(=O)C1 < C=C1C=C(Br)C(O)C1 < CC1=CC(Br)=COC1 < C=C(C)/C=C(/Br)C=O < CC(C)=CC(Br)=C=O < CC1=C[C@]2(Br)O[C@@H]2C1 < CC1=CC(Br)(C=O)C1 < C[C@]12C[C@H]1C(Br)=CO2 < CC1=CC1/C(Br)=C\O
0, 14, 20, 25, 26, 27, 28, 30, 62